Lowest calculated barriers found (gas phase, no zero-point energy; products apart; machine-learned potential, ±0.03 eV)

C=NC(=C)C(C)(CCl)CCC
→ CCCC(C)(CCl)C1=NCC1: barrier 1.64 eV, energy change -0.07 eV
→ C=C=NC.CCC/C(C)=C/Cl: barrier 2.82 eV, energy change +1.20 eV
→ C=N[C@H]1CCCC[C@]1(C)CCl: barrier 4.40 eV, energy change -0.86 eV
→ C=NC(=C)/C(C)=C\Cl.CCC: barrier 5.03 eV, energy change +0.97 eV